Isomers, calculated energies in kcal/mol (gas phase, electronic energies; best shapes found; ±0.8 kcal/mol)

isomer,energy
N#CS/C(Br)=C(/Br)C1=NCS1,0.0
N#CN1CS/C1=C(\Br)C(=S)Br,0.7
C=NC(=S)/C(Br)=C(/Br)SC#N,2.8